Calculated reactions, lowest barriers found (electronic energies, gas phase; reactants and products apart; closed-shell steps only; from a machine-learned potential)

{"reactant": "C[C@H]1CC=N[C@H]1CN", "reactions_kcal_mol": [{"product": "C=N.CC1C=NCC1", "reaction_energy": 25, "barrier": 58, "error": 1}, {"product": "C[C@H]1C[C@H]2NC[C@@H]1N2", "reaction_energy": 1, "barrier": 61, "error": 1}, {"product": "C=N.CC1CC=NC1", "reaction_energy": 24, "barrier": 109, "error": 1}]}
{"reactant": "CNC/C(C)=C(\\C)NC", "reactions_kcal_mol": [{"product": "C=C(NC)C(C)CNC", "reaction_energy": -4, "barrier": 69, "error": 1}, {"product": "[CH2-]/C([NH2+]C)=C(/C)CNC", "reaction_energy": 59, "barrier": 71, "error": 1, "type": "[1,3] hydrogen shift"}, {"product": "CNCC1(C)NC1(C)C", "reaction_energy": 2, "barrier": 82, "error": 1}]}
{"reactant": "NBC(O)O", "reactions_kcal_mol": [{"product": "[NH3+][BH-]1OC1O", "reaction_energy": 13, "barrier": 41, "error": 1}, {"product": "NBC=O.O", "reaction_energy": 11, "barrier": 46, "error": 1, "type": "loss of water"}, {"product": "NB1OC1O.[H][H]", "reaction_energy": 19, "barrier": 59, "error": 1, "type": "loss of hydrogen"}, {"product": "N/B=C/O.O", "reaction_energy": 46, "barrier": 92, "error": 1, "type": "loss of water"}]}
{"reactant": "CC(C)=CC1CC1", "reactions_kcal_mol": [{"product": "C=C/C=C\\C(C)C", "reaction_energy": -7, "barrier": 60, "error": 2}, {"product": "C=C(C)C=C(C)C", "reaction_energy": -9, "barrier": 72, "error": 2}, {"product": "C=C(C)/C=C/CC", "reaction_energy": -9, "barrier": 85, "error": 1}]}
{"reactant": "CC1C=C1P.SC1=CCC=N1", "reactions_kcal_mol": [{"product": "C[C@H]1[C@@H]2[C@H]3C[C@H](N=C3S)[C@@]21P", "reaction_energy": -53, "barrier": 6, "error": 1, "type": "[4+2] cycloaddition"}, {"product": "C[C@H]1[C@@H]2[C@@H]3C[C@@H](N=C3S)[C@@]21P", "reaction_energy": -54, "barrier": 11, "error": 1, "type": "[4+2] cycloaddition"}, {"product": "C[C@H]1[C@@H](P)[C@@H]1[C@@H]1CC=NC1=S", "reaction_energy": -51, "barrier": 14, "error": 1, "type": "addition"}, {"product": "C[C@H]1C[C@]1(P)[C@@]1(S)C=CC=N1", "reaction_energy": -45, "barrier": 21, "error": 1, "type": "addition"}, {"product": "C[C@H]1[C@@H](P)[C@@H]1[C@@]1(S)C=CC=N1", "reaction_energy": -47, "barrier": 22, "error": 1, "type": "addition"}, {"product": "C[C@H]1C=C1P[C@@H]1CCN=C1S", "reaction_energy": -28, "barrier": 29, "error": 1, "type": "addition"}]}
{"reactant": "CCSCC1(C)OC1=O", "reactions_kcal_mol": [{"product": "CCSCC(C)=O.[C-]#[O+]", "reaction_energy": -14, "barrier": 28, "error": 1, "type": "retro-[2+1] cycloaddition"}, {"product": "CCS/C=C(\\C)C(=O)O", "reaction_energy": -29, "barrier": 41, "error": 1}]}
{"reactant": "O=CC=C=S.OC1C=C(Br)C1", "reactions_kcal_mol": [{"product": "O[C@H]1C[C@@]2(Br)OC=CC(=S)[C@@H]12", "reaction_energy": -42, "barrier": 23, "error": 1, "type": "[4+2] cycloaddition"}, {"product": "O=C/C=C\\S[C@H]1C(Br)=C[C@H]1O", "reaction_energy": -22, "barrier": 26, "error": 1, "type": "addition"}, {"product": "O[C@H]1C[C@]2(Br)C(=S)C=CO[C@H]12", "reaction_energy": -42, "barrier": 26, "error": 1, "type": "[4+2] cycloaddition"}, {"product": "O[C@H]1C[C@]2(Br)OC=CC(=S)[C@H]12", "reaction_energy": -43, "barrier": 27, "error": 1, "type": "[4+2] cycloaddition"}, {"product": "O[C@H](C=C=S)O[C@H]1C=C(Br)C1", "reaction_energy": -8, "barrier": 37, "error": 1, "type": "addition"}, {"product": "O/C=C\\C(=S)C1(O)C=C(Br)C1", "reaction_energy": -30, "barrier": 43, "error": 1, "type": "addition"}, {"product": "OC1=C[C@](Br)([C@H](O)C=C=S)C1", "reaction_energy": -20, "barrier": 44, "error": 1, "type": "addition"}, {"product": "O=CCC(=S)OC1C=C(Br)C1", "reaction_energy": -28, "barrier": 46, "error": 1, "type": "addition"}]}
{"reactant": "C#CNCNS.NN1C=C1Cl", "reactions_kcal_mol": [{"product": "NN1[C@H](Cl)[C@H]1C=C=NCNS", "reaction_energy": -74, "barrier": 21, "error": 1, "type": "addition"}, {"product": "C=C=NCNS.NN1C=C1Cl", "reaction_energy": -13, "barrier": 31, "error": 1, "type": "hydrogen shift, carried by another molecule"}]}